Dissociation, calculated barrier and reaction energy (electronic energies, gas phase; products in contact)

(barrier, reaction energy; kJ/mol)
CC(N)(Br)c1ncco1>>CC(=[NH2+])c1ncco1.[Br-]  80 ± 3  30 ± 3
CC1(C)C(=N)NN(F)C1=S>>CC1(C)C(=N)[NH+]=NC1=S.[F-]  69 ± 3  26 ± 3
C=N/C=C(/O)ON(S)CF>>C=N/C=C(\[O-])O.FCN=[SH+]  42 ± 3  -35 ± 9
O=C1OC([O-])=C(c2ccco2)C1O>>O=C1C=C(c2ccco2)C(=O)O1.[OH-]  144 ± 2  114 ± 2